Easiest calculated reactions found for COCCC(=O)F, by partner (gas phase, no zero-point energy; reactants and products apart; machine-learned potential, ±0.7 kcal/mol)

| partner | products | barrier (kcal/mol) | reaction energy (kcal/mol) |
|---|---|---|---|
| hydroxylamine | COCCC(=O)NO.F | 19.4 | -9.5 |
| methanol | COCCC(=O)OC.F | 29.2 | -10.2 |
| nitric acid | COCCC(O)(F)O[N+](=O)[O-] | 38.6 | -2.3 |
| cyclopentadiene | COCC[C@@]1(F)O[C@H]2C=C[C@@H]1C2 | 28.6 | 0.7 |
| 1,3-butadiene | C=C=CCC(O)(F)CCOC | 53.7 | 5.0 |
| water | COCCC(=O)O.F | 38.4 | -5.9 |